[1,5] hydrogen shift, calculated barrier and reaction energy (gas phase, no zero-point energy; closed-shell steps only; from a machine-learned potential)

(barrier, reaction energy; kJ/mol)
C/C(O)=C/C=C(\C)O → C=C(O)/C=C\C(C)O: 205 ± 2, +38 ± 1
CC(C)=C(C=O)C(Cl)CBr → C=C(C)/C(=C\O)C(Cl)CBr: 139 ± 3, +41 ± 3
CNCC1=CCC(O)=C1C → CNCC1=C(C)C(O)=CC1: 143 ± 3, -3 ± 3
C=C=C(C)C1=CC1C → C=C/C(C)=C1C=C/1C: 234 ± 1, -50 ± 1
C=NC#CCNCC → CCNC=C=C=NC: 299 ± 2, -39 ± 2
CCCc1ccco1 → CC/C=C1/C=CCO1: 369 ± 1, +61 ± 1
O=C(O)C1CC=NC1 → O=C([O-])C1CC=[NH+]C1: 203 ± 2, +141 ± 2
C=C=C(C=N)N=C → C#C/C(C=N)=N\C: 173 ± 2, -3 ± 2
CC1N=CC=C1N1CS1 → Cc1[nH]ccc1N1CS1: 159 ± 3, -56 ± 3
Cc1cc(CCCl)no1 → C=C1C=C(CCCl)NO1: 436 ± 3, +129 ± 3
C/C=N\C1=C(CS)C1 → CC/N=C1C=C\1CS: 259 ± 2, 0 ± 2
C/N=C(/C)C#C/C(CN)=N/C → C=NC(C)=C=C/C(CN)=N/C: 187 ± 3, +19 ± 3
N=NC1=CCN1 → N/N=C1/C=CN1: 364 ± 2, -27 ± 2
C#C/C(F)=N\C(C)OC → C=C=C(F)/N=C(\C)OC: 151 ± 3, -33 ± 3
C=C/C(C=S)=C(/C)C(C)C → C/C=C(/C=S)C(C)=C(C)C: 158 ± 3, -25 ± 3
CCC(NC)C(C)=C=S → C=[NH+]C(CC)/C(C)=C/[S-]: 151 ± 3, +108 ± 3
C/C(O)=C/C=C(\C)O → CC(=O)/C=C/C(C)O: 253 ± 2, -12 ± 1
C/C(=C/F)C/C(N)=N/C#N → C/C(=C/F)CC(=N)N=C=N: 176 ± 3, +69 ± 3
C/C(=C/C(C)C)C(=O)SO → CC(C)=C/C(C)=C(\O)SO: 176 ± 3, +68 ± 3
C/C=N\C1=C(CS)C1 → CC/N=C1/C/C1=C\S: 165 ± 2, -21 ± 2